Isomers, calculated energies in kcal/mol (gas phase, no zero-point energy; best shapes found; machine-learned potential, ±0.7 kcal/mol)

| isomer | energy |
|---|---|
| C/C=C(/C)C(=O)/C=N/SC | 0.0 |
| CC=C=C(/C=N/SC)OC | 32.6 |
| C/C=C1/C(OC)=CN1SC | 41.3 |
| CC=C=C([O-])/C=[N+](\C)SC | 51.3 |
| C=CC1=C(OC)C1NSC | 55.6 |

---

| isomer | energy |
|---|---|
| CN(C)C1=CC=CCC1=O | 0.0 |
| CN1COC2=CC=CCC21 | 6.7 |
| CN(C)C1C=CC=CC1=O | 6.8 |
| C[NH+](C)C1C=C[C-]=CC1=O | 75.2 |

---

| isomer | energy |
|---|---|
| CO/C(C)=C(\C)BC=O | 0.0 |
| C/[O+]=C(\C)C1C[BH-]1C=O | 2.5 |
| COC1(C)C2C[B-]21C=[OH+] | 24.9 |
| CO[C@@]1(C)B(C=O)[C@H]1C | 25.4 |

---

| isomer | energy |
|---|---|
| N[C@@H](S)[C@]1(CP)SC[C@H]1O | 0.0 |
| N[C@@H](S)/C(=C/P)[C@H](O)CS | 5.8 |
| O[C@H](CS)[C@]1(CP)N[C@H]1S | 15.0 |
| [NH3+][C@@H]([S-])/C(=C/P)[C@H](O)CS | 16.1 |

---

| isomer | energy |
|---|---|
| CC1(C)CCC[Si]1(C)Cl | 0.0 |
| C=CC(C)(C)[Si](C)(C)Cl | 11.1 |
| CC(C)CC/C=[Si](/C)Cl | 45.0 |
| C=[Si](Cl)CCCC(C)C | 46.5 |
| C=[Si](Cl)C(C)(C)CCC | 48.5 |

---

| isomer | energy |
|---|---|
| CCC1SC1=S | 0.0 |
| CCC(=S)C=S | 0.6 |
| S=C1CCC1S | 6.5 |
| S=CCCC=S | 6.7 |
| S=C1CC(S)C1 | 7.1 |
| S=CC1(S)CC1 | 10.2 |
| S[C@@]12CC[C@@H]1S2 | 10.6 |
| SC1=CCC1S | 12.0 |

---

| isomer | energy |
|---|---|
| O=C(F)[C@@]1(Br)CCN[C@@]12C=N2 | 0.0 |
| O=C(F)NCC/C(Br)=C1C=N\1 | 9.1 |
| N=CCC(Br)(C(=O)F)C1=NC1 | 10.8 |
| N=CC[C@@](Br)(C(=O)F)[C@@H]1C=N1 | 11.8 |
| NCCC(Br)(C(=O)F)C1=C=N1 | 44.9 |
| O=C(F)C1(Br)CCNN2C=C21 | 50.1 |

---

| isomer | energy |
|---|---|
| C=CC(N)(N)NC(=O)N=C | 0.0 |
| NC1(N)C2CCN=C(O)N21 | 4.0 |
| C=CC(N)(N)/N=C(/O)N=C | 17.7 |

---

| isomer | energy |
|---|---|
| O=CC1CCC=C1CF | 0.0 |
| O/C=C1\CCC=C1CF | 3.3 |
| F/C=C1/[C@@H]2CC[C@H]1OC2 | 12.2 |
| O[C@@H]1[C@@H]2CC=C[C@]12CF | 16.5 |

---

| isomer | energy |
|---|---|
| C=N/C(C)=C(/Cl)C(=O)F | 0.0 |
| C=N/C(F)=C(\Cl)C(C)=O | 12.7 |
| C=NC(C)(F)C(Cl)=C=O | 18.5 |
| C[C@@]1(F)N2C[C@@]1(Cl)C2=O | 36.2 |
| C/C(F)=N/COC#CCl | 51.8 |
| C/C(F)=N\COC#CCl | 54.5 |